Computed reactions and barriers (gas phase, no zero-point energy; products apart; machine-learned potential)

reactant: C[C@H]1OC[O:1][C@@:2]1(C)[NH2:3]
product: CC(OC[OH:1])[C:2](C)=[NH:3]
bonds: broken O1-C2, N3-H4; formed O1-H4
reaction energy: 9.0 ± 0.6 kcal/mol
barrier: 54.5 ± 0.6 kcal/mol

reactant: C[C@H]1OCO[C@@:1]1([CH3:2])[NH2:3]
product: CC1OCO[C:1]1=[NH:3].[CH4:2]
bonds: broken C1-C2, N3-H4; formed C2-H4
reaction energy: 11.4 ± 0.6 kcal/mol
barrier: 91.7 ± 2.1 kcal/mol

reactant: C[C@H:1]1OCO[C@@:2]1(C)[NH2:3]
product: C[CH2:1]OCO[C:2](C)=[NH:3]
bonds: broken C1-C2, N3-H4; formed C1-H4
reaction energy: 8.3 ± 0.6 kcal/mol
barrier: 99.9 ± 0.6 kcal/mol

reactant: CC[C@H]1C[NH:1][C@@H:2]1[S:3]C
product: CCC1C[N:1]=[CH:2]1.C[SH:3]
bonds: broken N1-H4, C2-S3; formed S3-H4
reaction energy: 22.4 ± 0.6 kcal/mol
barrier: 53.9 ± 0.6 kcal/mol

reactant: CC[C@H]1C[NH:1][C@@H:2]1[S:3][CH3:4]
product: CCC(C[NH:1][CH3:4])[CH:2]=[S:3]
bonds: broken N1-C2, S3-C4; formed N1-C4
reaction energy: -0.3 ± 0.6 kcal/mol
barrier: 68.9 ± 0.6 kcal/mol